Easiest reactions found, calculated (gas phase, no zero-point energy; products apart; ±0.6 kcal/mol)

reaction, barrier, reaction energy (kcal/mol)
CO[C@H]1N[C@@H]1N(C)C >> CNC.COC1C=N1  54.9  30.1
CO[C@H]1N[C@@H]1N(C)C >> CO/C(N)=C/N(C)C  63.8  -16.6
CO[C@H]1N[C@@H]1N(C)C >> CN(C)C1C=N1.CO  65.9  26.5